Lowest calculated barriers found (gas phase, electronic energies; products apart; machine-learned potential)

product, barrier, reaction energy (kcal/mol)

**CC[C@H](F)[Si@@H](C)O**
C/C=C/[SiH](C)O.F	51.9 ± 0.5	7.5 ± 0.5
C.CCC(F)[SiH]=O	68.3 ± 0.5	44.1 ± 0.5
CCC[F+][SiH](C)[O-]	73.0 ± 0.5	24.9 ± 0.5
CC/C=[Si](/C)O.F	76.4 ± 0.5	30.6 ± 0.5
**C[C@]1(Br)N[C@@H]1O**
CC(=N)C(O)Br	34.0 ± 0.4	-20.0 ± 0.4
Br.CC1=NC1O	38.1 ± 0.5	22.0 ± 0.5
C[C-](Br)/[NH+]=C/O	42.6 ± 0.5	30.1 ± 0.4
CC(N)(Br)C=O	43.0 ± 0.4	-23.4 ± 0.4
CC(Br)NC=O	53.4 ± 2.0	-32.1 ± 0.4
CC1(Br)C=N1.O	65.7 ± 0.4	23.0 ± 0.4